Isomers, calculated energies in kcal/mol (electronic energies, gas phase; best shapes found)

isomer,energy
CC(=O)CCC#N,0.0
N=C1CCC(=O)C1,3.7 ± 0.5
C=C1CCC(=N)O1,10.1 ± 0.5
C=C(O)CCC#N,11.5 ± 0.5
N#C[C@H]1C[C@@H](O)C1,19.8 ± 0.5
C=C(O)CC=C=N,39.0 ± 0.5
C=C=NCC(=C)O,43.3 ± 0.5

isomer,energy
CCC/C=C/C(=O)CO,0.0
CCC/C=C\C(=O)CO,1.8 ± 0.4
OC/C(O)=C/C1CCC1,19.7 ± 0.4

isomer,energy
CP(C)C1(O)OCCC1=O,0.0
CP(C)C(=O)C(=O)CCO,1.7 ± 0.7
CP(C)[C@@]12OCC[C@]1(O)O2,16.4 ± 0.7
CP(C)C1(O)O/C1=C/CO,40.4 ± 0.7

isomer,energy
CS(=O)/C=C(\O)COC(F)(F)F,0.0
[CH2-][S+](O)/C=C(\O)COC(F)(F)F,31.7 ± 0.8
C[S+](O)/[C-]=C(\O)COC(F)(F)F,42.9 ± 0.8

isomer,energy
COC(=O)/C=C(/C)O[Si](C)(C)C,0.0
COC(=O)/C=C(\O)C[Si](C)(C)C,13.6 ± 0.8
COC1(O)C=C(C[Si](C)(C)C)O1,59.4 ± 0.8
COC(O)=C=C(O)C[Si](C)(C)C,66.2 ± 0.8

isomer,energy
C[C@@](S)(C=O)[C@@H](O)CO,0.0
C[C@@]1([C@@H](O)CO)S[C@@H]1O,4.6 ± 0.6
C[C@]1(S)[C@H](CO)O[C@@H]1O,11.6 ± 0.6

isomer,energy
CC1C=C1OC(=O)C(N)=O,0.0
CC1C=C1OC(=O)C(=N)O,12.4 ± 0.7
C/C=C\[C]OC(=O)C(N)=O,19.8 ± 0.7

isomer,energy
CN[C@@H]1SCO[C@H](N)[C@H]1C,0.0
CCC(NC)SCOC=N,10.9 ± 0.7
C/N=C/[C@H](C)[C@@H](N)OCS,12.9 ± 0.7
CN[C@H](SCO)[C@H](C)C=N,13.8 ± 0.7

isomer,energy
O=C/C(Cl)=C/S,0.0
O/C=C(/Cl)C=S,1.5 ± 0.4
O=C/C(Cl)=C\S,1.7 ± 0.4
ClC1=CSOC1,18.0 ± 0.4

isomer,energy
N=C1CCNC1N,0.0
N#CCCNCN,1.5 ± 0.5
N=C1CCN1CN,12.6 ± 0.5